Hydrogen shift, carried by another molecule, calculated (gas phase, no zero-point energy; reactants and products apart; closed-shell steps only; machine-learned potential)

reaction energy, barrier in kcal/mol
COCNOC.N=C/C(S)=C/O → COCNOC.N=CC(S)C=O: +3.0 ± 0.8, 37.1 ± 0.8
CN(C)/C=C/C#N.Oc1ccccc1 → CN(C)/C=C/C#N.O=C1C=CC=CC1: +18.8 ± 1.0, 39.2 ± 1.0
N.N#C/C=C\C(F)(F)F → N.N=C=C=CC(F)(F)F: +36.3 ± 0.6, 47.9 ± 0.6
N.N#C/C=C\F → N.N=C=C=CF: +37.3 ± 0.4, 49.0 ± 0.5
CC(=O)O/C=C\C#N.CCO → CC(=O)OC=C=C=N.CCO: +38.9 ± 0.8, 68.2 ± 0.8
C=CC#N.CCO → C=C=C=N.CCO: +39.7 ± 0.5, 71.0 ± 0.5